Lowest calculated barriers found (gas phase, electronic energies; relative to separate molecules; closed-shell steps only; from a machine-learned potential, ±1 kcal/mol)

product, reaction energy, barrier (kcal/mol)

Start: COC(=O)C1C=CCC1.FB(F)F
COC(=O)[C@]1(F)CC[C@@H](B(F)F)C1	19.1	56.8